Computed reactions, easiest found (electronic energies, gas phase; products apart; closed-shell steps only)

reactant: C[C@]1(F)C[C@@H]2C[C@@]21N
product: CC1(F)CCCC1=N
barrier: 67 ± 2 kcal/mol
reaction energy: -31 ± 1 kcal/mol

reactant: C[C@]1(F)C[C@@H]2C[C@@]21N
product: CC1(F)CCC=C1N
barrier: 67 ± 1 kcal/mol
reaction energy: -32 ± 1 kcal/mol

reactant: C[C@]1(F)C[C@@H]2C[C@@]21N
product: C[C@H]1C[C@](C)(F)C1=N
barrier: 89 ± 1 kcal/mol
reaction energy: -11 ± 1 kcal/mol

reactant: C[C@]1(F)C[C@@H]2C[C@@]21N
product: C[C@H](F)C[C@@H]1CC1=N
barrier: 100 ± 1 kcal/mol
reaction energy: 7 ± 1 kcal/mol

reactant: CC(S)OP(C)Cl
product: CC=S.CP(O)Cl
barrier: 45 ± 1 kcal/mol
reaction energy: 15 ± 1 kcal/mol

reactant: CC(S)OP(C)Cl
product: CC(Cl)OP(C)S
barrier: 48 ± 1 kcal/mol
reaction energy: 4 ± 1 kcal/mol

reactant: CC(S)OP(C)Cl
product: C=POC(C)S.Cl
barrier: 58 ± 1 kcal/mol
reaction energy: 42 ± 1 kcal/mol

reactant: CC(S)OP(C)Cl
product: C=COP(C)Cl.S
barrier: 65 ± 1 kcal/mol
reaction energy: 23 ± 1 kcal/mol

reactant: CC(S)OP(C)Cl
product: CP(Cl)OCCS
barrier: 94 ± 1 kcal/mol
reaction energy: 2 ± 1 kcal/mol

reactant: CCC1CC(C)=C1N(C)[SiH3]
product: C=C(C)/C(=C/CC)N(C)[SiH3]
barrier: 36 ± 1 kcal/mol
reaction energy: -3 ± 1 kcal/mol

reactant: CCC1CC(C)=C1N(C)[SiH3]
product: C=C1CC(CC)/C1=N\C.[SiH4]
barrier: 67 ± 1 kcal/mol
reaction energy: 39 ± 1 kcal/mol

reactant: CCC1CC(C)=C1N(C)[SiH3]
product: C=C=C(C(C)CC)N(C)[SiH3]
barrier: 104 ± 1 kcal/mol
reaction energy: 12 ± 1 kcal/mol

reactant: CC(CS)OCOC/C=C\Cl
product: C=CCCl.CC(CS)OC=O
barrier: 49 ± 1 kcal/mol
reaction energy: -11 ± 1 kcal/mol

reactant: CC(CS)OCOC/C=C\Cl
product: C=CCS.OCOC/C=C\Cl
barrier: 72 ± 1 kcal/mol
reaction energy: 19 ± 1 kcal/mol

reactant: CC(CS)OCOC/C=C\Cl
product: C=C(C)OCOC/C=C\Cl.S
barrier: 79 ± 1 kcal/mol
reaction energy: 22 ± 1 kcal/mol

reactant: CC(CS)OCOC/C=C\Cl
product: C=C=CCl.CC(CS)OCO
barrier: 81 ± 1 kcal/mol
reaction energy: 31 ± 1 kcal/mol

reactant: CC(CS)OCOC/C=C\Cl
product: C[C@H](CS)[C@H]1COCO[C@@H]1Cl
barrier: 105 ± 2 kcal/mol
reaction energy: -20 ± 1 kcal/mol

reactant: CCCOC(F)S
product: CCCOC=S.F
barrier: 37 ± 1 kcal/mol
reaction energy: 2 ± 1 kcal/mol

reactant: CCCOC(F)S
product: CCCO.FC=S
barrier: 40 ± 1 kcal/mol
reaction energy: 18 ± 1 kcal/mol

reactant: CCCOC(F)S
product: C=CC.OC(F)S
barrier: 68 ± 1 kcal/mol
reaction energy: 15 ± 1 kcal/mol

reactant: CCCOC(F)S
product: CCCS.O=CF
barrier: 75 ± 1 kcal/mol
reaction energy: -4 ± 1 kcal/mol

reactant: NSCC(=O)C(=O)F
product: NSCC(=O)F.[C-]#[O+]
barrier: 40 ± 1 kcal/mol
reaction energy: -1 ± 1 kcal/mol

reactant: NSCC(=O)C(=O)F
product: C=C(O)C(=O)F.N=S
barrier: 42 ± 1 kcal/mol
reaction energy: 41 ± 2 kcal/mol

reactant: NSCC(=O)C(=O)F
product: O=C1CSNC1(O)F
barrier: 43 ± 1 kcal/mol
reaction energy: 2 ± 1 kcal/mol

reactant: NSCC(=O)C(=O)F
product: C=S.NC(=O)C(=O)F
barrier: 53 ± 1 kcal/mol
reaction energy: 4 ± 1 kcal/mol

reactant: NSCC(=O)C(=O)F
product: N[S+]1[CH-]C1(O)C(=O)F
barrier: 74 ± 1 kcal/mol
reaction energy: 53 ± 1 kcal/mol

reactant: O=c1nc(O)c(Br)c(Cl)o1
product: O=C=N/C(O)=C(/Br)C(=O)Cl
barrier: 7 ± 1 kcal/mol
reaction energy: 4 ± 1 kcal/mol

reactant: O=c1nc(O)c(Br)c(Cl)o1
product: O=c1[nH]c(=O)c(Br)c(Cl)o1
barrier: 34 ± 1 kcal/mol
reaction energy: -11 ± 1 kcal/mol

reactant: O=c1nc(O)c(Br)c(Cl)o1
product: O=C1N=C(O)/C(=C(/Cl)Br)O1
barrier: 106 ± 1 kcal/mol
reaction energy: 6 ± 1 kcal/mol

reactant: CC(=O)/C=C(/[O-])Cc1ccco1
product: CC(=O)[C@H]1C(=O)C[C-]2OC=C[C@@H]21
barrier: 56 ± 1 kcal/mol
reaction energy: 55 ± 1 kcal/mol